[3,3] sigmatropic shift, calculated (gas phase, no zero-point energy; closed-shell steps only; from a machine-learned potential, ±3 kJ/mol)

barrier, reaction energy in kJ/mol
- C=C[C@@]1(N=C)O[C@@H]1C=O → C=CC1=NCOC=CO1: 86, -59
- C=C(C)C(O)OC#COCC → CCOC(=C=O)C/C(C)=C\O: 75, -158
- C/C=N\CC(C#N)OC(O)=S → C/C=N\CC=C=NSC(=O)O: 190, +84
- O=C=C1CCC=NC1 → C=CN1CC(=C)C1=O: 235, +18
- CO/C(C)=C(/N=C=O)OC#N → COC(C)=C=NC(=O)N=C=O: 156, -33
- C=C1NC(=C)N(C)OC1=O → C=C1N/C(=N\C)COC1=O: 194, -171
- C/C=N\CC(C#N)OC(O)=S → C=NC(C)N=C=COC(O)=S: 221, +151
- C[C@@H](N)N=C=C[C@H]1SC1=N → CC(N)/N=C1/C=CC(=S)N1: 59, -209
- C#CSC(C)(C)/N=C/C → CC(C)=NC(C)C=C=S: 89, -59
- C=C=C(CC(=C)C)OC#CN → C=C(C)CC#CCC(N)=C=O: 74, -163